[4+2] cycloaddition: 12 computed examples (gas phase, no zero-point energy; relative to separate molecules; closed-shell steps only; from a machine-learned potential, ±4 kJ/mol)

barrier, reaction energy in kJ/mol
C=CC(=N)C=C.O=C1SSC1=S → C=CC1=CCC2(SN1)SSC2=O: 40, -120
C=COC(=C)Cl.Cc1ncoc1C → C=C(Cl)O[C@@H]1C[C@]2(C)O[C@H]1N=C2C: 98, -73
C=C1CPSS1.OC#CC(F)=S → OC1=C=C(F)SCC12CPSS2: 71, -129
CC1(N=O)C=N1.Cc1nnoc1N → CC1=NN2O[C@@]1(N)N1[C@H]2[C@@]1(C)N=O: 120, 30
C=C1C=CNC1.O=C1OC=C2CN12 → O=C1O[C@@H]2CC3=C[C@H](NC3)[C@@]23CN13: 52, -104
C=C1C=CNC1.O=C1OC=C2CN12 → C1=C2CN[C@@H]1[C@@]1(OC=C3CN31)OC2: 250, 178
C=NC1=C(Br)C1.COCC(=O)F → COC[C@@]1(F)OCN=C2C[C@]21Br: 139, -71
C/C(S)=C\C#N.CN1CC(=S)O1 → CN1C[C@@]2(N=C=C[C@@](C)(S)S2)O1: 177, 130
C/C=C\SCF.C=c1nnoc1=C → C[C@@H]1Cc2nnoc2C[C@@H]1SCF: 60, -246
N#CC(Br)OCl.S=C/N=C/Br → ClO[C@@H](Br)C1=NSC=N[C@@H]1Br: 107, -126
C=C1C=CNC1.O=C1OC=C2CN12 → C1=C2CN[C@@H]1[C@]1(OC=C3CN31)OC2: 250, 187
C=C(S)C1=CC1.NC(=S)C(N)N → NC(N)[C@@]1(N)SCC(S)=C2C[C@H]21: 93, -102